Partners for C#CCCS(=O)(=O)Cl: lowest computed barriers found (gas phase, no zero-point energy; relative to separate molecules; from a machine-learned potential, ±3 kJ/mol)

| partner | products | barrier (kJ/mol) | reaction energy (kJ/mol) |
|---|---|---|---|
| methanethiol | C=C(CCS(=O)(=O)Cl)SC | 200 | -164 |
| hydrogen bromide | C=C(Br)CCS(=O)(=O)Cl | 150 | -138 |
| formic acid | C=C(CCS(=O)(=O)Cl)OC=O | 144 | -109 |
| methylamine | [CH-]=C(CCS(=O)(=O)Cl)[NH2+]C | 129 | 102 |